[R]CCO (loss of water): calculated barriers for 50 substituents R (gas phase, no zero-point energy; products apart; closed-shell steps only; lowest routes found)

R = 4-fluorophenyl: OCCc1ccc(F)cc1 → C=Cc1ccc(F)cc1.O

barrier, reaction energy (eV)
carboxy: 2.60 ± 0.01, 0.61 ± 0.01
methylsulfonyl: 2.60 ± 0.02, 0.72 ± 0.02
carbamoyl: 2.60 ± 0.02, 0.64 ± 0.02
methoxycarbonyl: 2.64 ± 0.01, 0.61 ± 0.01
acetyl: 2.74 ± 0.01, 0.59 ± 0.01
formyl: 2.75 ± 0.01, 0.51 ± 0.01
dihydroxyboryl: 2.79 ± 0.02, 0.51 ± 0.02
cyano: 2.80 ± 0.02, 0.56 ± 0.02
silyl: 2.82 ± 0.01, 0.53 ± 0.01
trimethylsilyl: 2.85 ± 0.02, 0.52 ± 0.02
dimethylphosphino: 2.89 ± 0.02, 0.54 ± 0.02
acetamido: 2.89 ± 0.02, 0.47 ± 0.02
4-pyridyl: 2.92 ± 0.03, 0.47 ± 0.03
trifluoromethyl: 2.93 ± 0.02, 0.66 ± 0.02
ethynyl: 2.93 ± 0.01, 0.51 ± 0.01
difluoromethyl: 2.96 ± 0.02, 0.64 ± 0.02
4-(trifluoromethyl)phenyl: 2.96 ± 0.04, 0.47 ± 0.04
propynyl: 2.98 ± 0.01, 0.49 ± 0.01
vinyl: 2.99 ± 0.01, 0.39 ± 0.01
isopropenyl: 3.00 ± 0.01, 0.40 ± 0.01
phenyl: 3.00 ± 0.02, 0.47 ± 0.02
4-fluorophenyl: 3.01 ± 0.03, 0.47 ± 0.03
4-methylphenyl: 3.02 ± 0.02, 0.47 ± 0.02
fluoromethyl: 3.02 ± 0.02, 0.59 ± 0.02
methylthio: 3.03 ± 0.02, 0.49 ± 0.02
chloromethyl: 3.04 ± 0.02, 0.59 ± 0.02
2-thienyl: 3.05 ± 0.02, 0.44 ± 0.02
tert-butyl: 3.06 ± 0.01, 0.46 ± 0.01
acetoxy: 3.07 ± 0.01, 0.55 ± 0.01
H: 3.08 ± 0.01, 0.61 ± 0.01
methoxymethyl: 3.08 ± 0.01, 0.58 ± 0.01
oxiranyl: 3.08 ± 0.01, 0.57 ± 0.01
propargyl: 3.09 ± 0.01, 0.56 ± 0.01
4-methoxyphenyl: 3.10 ± 0.02, 0.46 ± 0.02
cyclopropyl: 3.10 ± 0.01, 0.48 ± 0.01
2-hydroxyethyl: 3.10 ± 0.01, 0.54 ± 0.01
isopropyl: 3.11 ± 0.01, 0.49 ± 0.01
ethyl: 3.12 ± 0.01, 0.50 ± 0.01
methyl: 3.13 ± 0.01, 0.49 ± 0.01
allyl: 3.14 ± 0.01, 0.54 ± 0.01
2-oxopropyl: 3.16 ± 0.01, 0.62 ± 0.01
aminomethyl: 3.17 ± 0.02, 0.66 ± 0.02
bromo: 3.18 ± 0.01, 0.67 ± 0.01
trifluoromethoxy: 3.19 ± 0.02, 0.58 ± 0.02
chloro: 3.20 ± 0.01, 0.62 ± 0.01
dimethylamino: 3.22 ± 0.02, 0.37 ± 0.02
phenoxy: 3.27 ± 0.02, 0.52 ± 0.02
hydroxy: 3.29 ± 0.01, 0.38 ± 0.01
methoxy: 3.31 ± 0.01, 0.38 ± 0.01
fluoro: 3.35 ± 0.01, 0.55 ± 0.01